Calculated reactions (gas phase, electronic energies; relative to separate molecules; closed-shell steps only; ±0.8 kcal/mol)

# CC1(O)C=C1.CNC(C)CCl

| product | barrier (kcal/mol) | kind |
|---|---|---|
| CN[C@](C)(CCl)[C@@H]1C[C@]1(C)O | 71.1 | addition |